Calculated barriers (gas phase, electronic energies; relative to separate molecules; closed-shell steps only; machine-learned potential)

# C=C(Cl)O/C(C)=C1/C=CC1
1. C=CC=C=C(C)OC(=C)Cl; barrier 41.9 ± 0.7 kcal/mol  (ring opening)
2. C[C@]12O[C@@]1(Cl)C[C@@H]1C=C2C1; barrier 59.8 ± 0.7 kcal/mol
3. C#CCl.CC(=O)C1C=CC1; barrier 66.0 ± 0.7 kcal/mol
4. C=C(Cl)OC(C)C1=CC=C1; barrier 87.4 ± 0.7 kcal/mol  ([1,5] hydrogen shift)

* * *

# C=C(S)[C@](C)(S)[C@@H](Cl)OC
1. CO[C@H](Cl)[C@@]1(C)S[C@]1(C)S; barrier 45.8 ± 0.7 kcal/mol
2. CO[C@H](Cl)[C@@](C)(S)C(C)=S; barrier 56.0 ± 0.7 kcal/mol  ([1,3] hydrogen shift)
3. C#C[C@](C)(S)[C@@H](Cl)OC.S; barrier 85.5 ± 0.8 kcal/mol  (loss of hydrogen sulfide)
4. C=CS.COC(Cl)C(C)=S; barrier 87.3 ± 0.7 kcal/mol
5. C=C(S)[C@]1(C)S[C@H]1OC.Cl; barrier 93.0 ± 0.7 kcal/mol  (loss of hydrogen chloride)

* * *

# [NH2+]=C/C=C\O[B-](F)(F)F
1. NC(F)/C=C\OB(F)F; barrier 28.6 ± 0.6 kcal/mol  ([1,5] shift of a group)
2. [NH3+]C=C=CO[B-](F)(F)F; barrier 80.2 ± 0.7 kcal/mol  ([1,3] hydrogen shift)

* * *

# COc1n[nH]c(Cl)nc1=S
1. COC#N.N=C(Cl)N=C=S; barrier 59.6 ± 0.7 kcal/mol  (retro-[4+2] cycloaddition)
2. COC1=NN=C=NC1=S.Cl; barrier 69.2 ± 0.7 kcal/mol  (loss of hydrogen chloride)
3. COc1nnc(Cl)nc1S; barrier 71.2 ± 0.7 kcal/mol  ([1,5] hydrogen shift)
4. CO[C@]12N=N[C@H](Cl)N1C2=S; barrier 75.2 ± 0.7 kcal/mol
5. COC(=C=S)N=N.N#CCl; barrier 87.6 ± 0.8 kcal/mol  (retro-[4+2] cycloaddition)

* * *

# CC(=O)C(CCN)OO
1. C[C@]1(O)OO[C@H]1CCN; barrier 49.7 ± 0.6 kcal/mol
2. C=C(O)C(CCN)OO; barrier 73.0 ± 0.6 kcal/mol  ([1,3] hydrogen shift)
3. C=N.CC(=O)C(C)OO; barrier 107.0 ± 0.7 kcal/mol

* * *

# CC(F)(F)/C(F)=C/NN
1. C/C(F)=C(F)/C=N/N.F; barrier 60.9 ± 0.6 kcal/mol  (loss of hydrogen fluoride)
2. CC(F)(F)/C(F)=[C-]/N[NH3+]; barrier 66.6 ± 0.6 kcal/mol  ([1,3] hydrogen shift)

* * *

# C#CN(N)CC.OP1COCO1
1. CCN(N)C1=CCOCP(O)O1; barrier 47.7 ± 0.8 kcal/mol

* * *

# CC(=O)C(C)(O)C(=O)O
1. C/C(O)=C(\C)O.O=C=O; barrier 35.5 ± 0.4 kcal/mol  (loss of carbon dioxide)
2. C[C@]1(O)O[C@@]1(C)C(=O)O; barrier 56.8 ± 0.4 kcal/mol
3. C=C1OC(O)(O)C1(C)O; barrier 65.6 ± 0.4 kcal/mol
4. CC(=O)C(C)=O.O.[C-]#[O+]; barrier 66.3 ± 0.4 kcal/mol
5. C=C=O.CC(O)=C(O)O; barrier 66.7 ± 0.4 kcal/mol  (loss of ketene)